Easiest reactions found, calculated (gas phase, no zero-point energy; products apart, ions in contact; closed-shell steps only; machine-learned potential)

**CN[C@@](Br)(NO)[C@@H](N)Cl**

| product | barrier (kcal/mol) | reaction energy (kcal/mol) |
|---|---|---|
| CN/C(=[NH+]\O)C(N)Br.[Cl-] | 28.8 ± 0.7 | +1.6 ± 0.6 |
| C/N=C(\Br)C(N)Cl.NO | 73.7 ± 0.7 | +18.8 ± 0.6 |


**C=C/N=C1\CC=CCO1**

| product | barrier (kcal/mol) | reaction energy (kcal/mol) |
|---|---|---|
| C1=CCC2(CC=N2)OC1 | 39.4 ± 0.6 | +7.1 ± 0.6 |
| C=CC=C.C=CN=C=O | 45.8 ± 0.6 | +7.5 ± 0.6 |
| C=CN=C=C/C=C\CO | 74.3 ± 0.6 | +24.0 ± 0.7 |
| C=C=NC(=O)CCC=C | 77.3 ± 0.6 | +4.8 ± 0.6 |
| C/C=N/[C@@]12C[C@@H]1C=CO2 | 91.7 ± 0.6 | +8.0 ± 0.6 |


**C/C=C(/C)[C@@H]1CN(C)[C@H]1C=O**

| product | barrier (kcal/mol) | reaction energy (kcal/mol) |
|---|---|---|
| C=NCC(/C=C\O)/C(C)=C\C | 49.3 ± 0.8 | -4.0 ± 0.8 |
| C/N=C/C=O.C=C/C(C)=C\C | 65.7 ± 2.1 | +8.8 ± 0.8 |
| C/C=C(/C)C1CN(C)/C1=C/O | 70.7 ± 0.8 | +6.7 ± 0.8 |


**C[C@@H]1OCC(Br)=C1[C@@H](C)F**

| product | barrier (kcal/mol) | reaction energy (kcal/mol) |
|---|---|---|
| C=CC1=C(Br)COC1C.F | 60.7 ± 0.7 | +11.1 ± 0.7 |
| C=C/C(=C(/Br)CO)C(C)F | 67.0 ± 0.7 | +12.7 ± 0.7 |
| C=C(Br)[C@@H](C(C)=O)[C@@H](C)F | 71.3 ± 2.1 | -4.6 ± 0.7 |
| C.CC(F)c1cocc1Br | 74.3 ± 0.7 | +4.7 ± 0.7 |
| C[C@@H]1O[C@H](Br)C=C1[C@@H](C)F | 77.4 ± 0.7 | -6.9 ± 0.7 |
| C[C@@H]1O[C@@H](Br)C=C1[C@@H](C)F | 77.6 ± 2.1 | -6.7 ± 0.7 |


**C/C(C=S)=C/O**

| product | barrier (kcal/mol) | reaction energy (kcal/mol) |
|---|---|---|
| C/C(C=O)=C/S | 6.5 ± 0.4 | +2.3 ± 0.4 |
| CC(=C=S)C=O.[H][H] | 61.5 ± 0.4 | +35.0 ± 0.4 |
| CC(C=O)C=S | 75.3 ± 0.4 | +7.3 ± 0.4 |


**NC1(C=O)CCNCN1**

| product | barrier (kcal/mol) | reaction energy (kcal/mol) |
|---|---|---|
| N=C(C=O)CCNCN | 53.1 ± 0.6 | +11.8 ± 0.7 |
| N[C@@]12CCN(CN1)[C@H]2O | 53.6 ± 0.6 | +1.5 ± 0.6 |
| C=NC(N)(C=O)CCN | 56.2 ± 0.6 | +13.2 ± 0.7 |
| N.O=CC1=NCNCC1 | 56.9 ± 0.6 | +8.9 ± 0.6 |
| C=NCCC(N)(N)C=O | 63.1 ± 0.6 | +11.4 ± 0.6 |
| N=CNCC/C(N)=C\O | 66.2 ± 0.7 | +8.7 ± 0.6 |


**NOC#COC(=O)O**

| product | barrier (kcal/mol) | reaction energy (kcal/mol) |
|---|---|---|
| NOC#CO.O=C=O | 39.0 ± 0.6 | -6.2 ± 0.6 |
| O=C(O)OC1=[C-]O[NH2+]1 | 39.2 ± 0.6 | +28.6 ± 0.7 |


**C[C@@]1(N)CO[C@@]1(S)ON**

| product | barrier (kcal/mol) | reaction energy (kcal/mol) |
|---|---|---|
| CC(N)(CO)C(=S)ON | 29.5 ± 0.6 | -16.2 ± 0.7 |
| CC1(N)COC1=S.NO | 36.7 ± 0.6 | +6.6 ± 0.6 |
| CC1(N)COC(=S)O1.N | 37.7 ± 0.6 | -56.2 ± 0.6 |
| C=C(C)N.NOC(=O)S | 57.4 ± 0.6 | -12.2 ± 0.6 |